Lowest calculated barriers found (gas phase, no zero-point energy; products apart; closed-shell steps only)

{"reactant": "COCCN1CC1=S", "reactions_kj_mol": [{"product": "COCC/N=C1/CS1", "barrier": 133, "reaction_energy": -51, "error": 9, "type": "[1,3] shift of a group"}, {"product": "COC/C=N/CC=S", "barrier": 224, "reaction_energy": -48, "error": 2}, {"product": "C=COC.SC1=NC1", "barrier": 229, "reaction_energy": 90, "error": 2}, {"product": "COCC/N=C\\C=S", "barrier": 275, "reaction_energy": -53, "error": 9}, {"product": "C=CN1CC1=S.CO", "barrier": 298, "reaction_energy": 65, "error": 2, "type": "loss of methanol"}]}

{"reactant": "CC(=C=O)C(N)SN=S", "reactions_kj_mol": [{"product": "CC=C=O.N=CSN=S", "barrier": 301, "reaction_energy": 92, "error": 9}]}

{"reactant": "N#CC/C([O-])=C/C(F)F", "reactions_kj_mol": [{"product": "N=C=C/C([O-])=C/C(F)F", "barrier": 385, "reaction_energy": 127, "error": 3}, {"product": "N#CC/C=C(\\[O-])C(F)F", "barrier": 431, "reaction_energy": 29, "error": 3}]}